Computed reactions, easiest found (electronic energies, gas phase; reactants and products apart)

reactant: CC(=O)/C=C/C=O.F
product: C/C(O)=C/C(F)C=O
barrier: 25 ± 1 kcal/mol
reaction energy: -1 ± 1 kcal/mol

reactant: CC(=O)/C=C/C=O.F
product: CC(O)(F)/C=C/C=O
barrier: 37 ± 1 kcal/mol
reaction energy: -8 ± 1 kcal/mol

reactant: CC(=O)/C=C/C=O.F
product: CC(=O)C(F)CC=O
barrier: 50 ± 1 kcal/mol
reaction energy: -10 ± 1 kcal/mol

reactant: CC(=O)/C=C/C=O.F
product: C.O=C/C=C/C(=O)F
barrier: 70 ± 1 kcal/mol
reaction energy: -3 ± 1 kcal/mol

* * *

reactant: C=CC(=C)C.NCc1ccco1
product: C=C(C)[C@H]1C[C@@]2(CN)C=C[C@@H]1O2
barrier: 24 ± 1 kcal/mol
reaction energy: -10 ± 1 kcal/mol

reactant: C=CC(=C)C.NCc1ccco1
product: C=C(C)CCC1C=CO/C1=C\N
barrier: 43 ± 1 kcal/mol
reaction energy: -8 ± 1 kcal/mol

* * *

reactant: C=C1SCCNC1C
product: C=CNC(C)C(C)=S
barrier: 51 ± 1 kcal/mol
reaction energy: +10 ± 1 kcal/mol

reactant: C=C1SCCNC1C
product: C/C=C(\C)SCC=N
barrier: 61 ± 1 kcal/mol
reaction energy: +10 ± 1 kcal/mol

reactant: C=C1SCCNC1C
product: C[C@H]1NCC[C@@]12CS2
barrier: 72 ± 2 kcal/mol
reaction energy: 0 ± 1 kcal/mol

reactant: C=C1SCCNC1C
product: C=CSCC/N=C/C
barrier: 83 ± 1 kcal/mol
reaction energy: +14 ± 1 kcal/mol

reactant: C=C1SCCNC1C
product: C.C=C1C=NCCS1
barrier: 105 ± 1 kcal/mol
reaction energy: +12 ± 1 kcal/mol